Computed reactions and their energies (gas phase, electronic energies; products apart; closed-shell steps only)

reactant: CP(C)CC(N)c1ccco1
product: CP(C)C[C@H]1N[C@]12C=CCO2
reaction energy: 1.23 ± 0.03 eV

reactant: CP(C)CC(N)c1ccco1
product: CP1C[C@H]2C=C[C@@H](O2)[C@H](N)C1
reaction energy: 2.05 ± 0.03 eV

reactant: CP(C)CC(N)c1ccco1
product: CP(C)CC=N.c1ccoc1
reaction energy: 0.90 ± 0.03 eV

reactant: CP(C)CC(N)c1ccco1
product: CP(C)CC(N)C=C=CC=O
reaction energy: 1.27 ± 0.03 eV

reactant: CP(C)CC(N)c1ccco1
product: CP(C)C.N=Cc1ccco1
reaction energy: 0.67 ± 0.03 eV

* * *

reactant: N#Cc1ccc(CC(N)N)cc1
product: N.N#Cc1ccc(CC=N)cc1
reaction energy: 0.63 ± 0.04 eV

* * *

reactant: Nc1ccc(C(N)CC2CCC2)cc1
product: C=C.C=CCC(N)c1ccc(N)cc1
reaction energy: 0.96 ± 0.04 eV

reactant: Nc1ccc(C(N)CC2CCC2)cc1
product: N=C1C=CC(C(N)CC2CCC2)=CC1
reaction energy: 1.18 ± 0.04 eV

* * *

reactant: NCCCl
product: CC=N.Cl
reaction energy: 0.50 ± 0.01 eV

reactant: NCCCl
product: C=CN.Cl
reaction energy: 0.63 ± 0.01 eV

reactant: NCCCl
product: C1CN1.Cl
reaction energy: 1.37 ± 0.01 eV

reactant: NCCCl
product: [NH3+]C[CH-]Cl
reaction energy: 2.77 ± 0.01 eV

reactant: NCCCl
product: C=N.CCl
reaction energy: 1.03 ± 0.01 eV

reactant: NCCCl
product: N=CCCl.[H][H]
reaction energy: 1.40 ± 0.01 eV

* * *

reactant: NC(CC(F)(F)F)C(F)F
product: FC(F)/C=C/C(F)(F)F.N
reaction energy: 0.93 ± 0.03 eV

reactant: NC(CC(F)(F)F)C(F)F
product: FC(F)/C=C\C(F)(F)F.N
reaction energy: 1.05 ± 0.03 eV

reactant: NC(CC(F)(F)F)C(F)F
product: F.NC(C=C(F)F)C(F)F
reaction energy: 1.39 ± 0.03 eV

reactant: NC(CC(F)(F)F)C(F)F
product: N[C@H](F)[C@H](F)CC(F)(F)F
reaction energy: -0.01 ± 0.03 eV

reactant: NC(CC(F)(F)F)C(F)F
product: F.F[C@H]1N[C@H]1CC(F)(F)F
reaction energy: 1.28 ± 0.03 eV

reactant: NC(CC(F)(F)F)C(F)F
product: CC(F)(F)F.N=CC(F)F
reaction energy: 0.90 ± 0.03 eV

reactant: NC(CC(F)(F)F)C(F)F
product: NC(C(F)F)C(F)(F)CF
reaction energy: 0.73 ± 0.03 eV

* * *

reactant: C=CCC(N)Cc1ccccc1
product: C=CC[C@H]1CC2=CC=CC[C@@H]2N1
reaction energy: 1.05 ± 0.04 eV

reactant: C=CCC(N)Cc1ccccc1
product: C=CCC=N.Cc1ccccc1
reaction energy: 0.85 ± 0.04 eV

reactant: C=CCC(N)Cc1ccccc1
product: C=CC.N=CCc1ccccc1
reaction energy: 0.82 ± 0.04 eV

* * *

reactant: CC(N)[SiH3]
product: CC([NH3+])[SiH2-]
reaction energy: 1.94 ± 0.01 eV

reactant: CC(N)[SiH3]
product: CC[SiH2]N
reaction energy: -1.35 ± 0.01 eV

reactant: CC(N)[SiH3]
product: C=C[SiH3].N
reaction energy: 0.55 ± 0.01 eV

reactant: CC(N)[SiH3]
product: CC1N[SiH2]1.[H][H]
reaction energy: 1.44 ± 0.01 eV

reactant: CC(N)[SiH3]
product: C.N=C[SiH3]
reaction energy: 0.78 ± 0.01 eV

reactant: CC(N)[SiH3]
product: CC(N)=[SiH2].[H][H]
reaction energy: 2.06 ± 0.01 eV

reactant: CC(N)[SiH3]
product: CC(=N)[SiH3].[H][H]
reaction energy: 1.23 ± 0.01 eV

* * *

reactant: N#CCCC(N)F
product: F.N#CCCC=N
reaction energy: 0.69 ± 0.02 eV

reactant: N#CCCC(N)F
product: F.N#CC/C=C\N
reaction energy: 0.77 ± 0.02 eV

reactant: N#CCCC(N)F
product: F.N#CC/C=C/N
reaction energy: 0.80 ± 0.02 eV

reactant: N#CCCC(N)F
product: N=C1CCC(F)N1
reaction energy: -0.22 ± 0.02 eV

reactant: N#CCCC(N)F
product: N#CC[CH-]C([NH3+])F
reaction energy: 3.22 ± 0.02 eV

reactant: N#CCCC(N)F
product: N=C=CCC(N)F
reaction energy: 1.16 ± 0.02 eV

reactant: N#CCCC(N)F
product: CCC#N.N=CF
reaction energy: 0.87 ± 0.02 eV

reactant: N#CCCC(N)F
product: N=C1C[C@H]1[C@H](N)F
reaction energy: 1.69 ± 0.02 eV

* * *

reactant: CSC(N)CS(C)(=O)=O
product: CS.CS(=O)(=O)CC=N
reaction energy: 0.83 ± 0.03 eV

reactant: CSC(N)CS(C)(=O)=O
product: CS/C=C/S(C)(=O)=O.N
reaction energy: 0.70 ± 0.03 eV

reactant: CSC(N)CS(C)(=O)=O
product: C=C(N)SC.CS(=O)O
reaction energy: 1.07 ± 0.03 eV

reactant: CSC(N)CS(C)(=O)=O
product: CSC1CS(C)(=O)(O)N1
reaction energy: 2.24 ± 0.03 eV

reactant: CSC(N)CS(C)(=O)=O
product: C=S(=O)(O)CC(N)SC
reaction energy: 1.97 ± 0.03 eV

reactant: CSC(N)CS(C)(=O)=O
product: CSC(N)C=S(C)(=O)O
reaction energy: 1.78 ± 0.03 eV

* * *

reactant: CC(N)S(C)(=O)=O
product: C=S(=O)(O)C(C)N
reaction energy: 1.98 ± 0.02 eV

reactant: CC(N)S(C)(=O)=O
product: CC(N)=S(C)(=O)O
reaction energy: 2.32 ± 0.02 eV

* * *

reactant: CC(C)(C)CCN
product: C=CC(C)(C)C.N
reaction energy: 0.58 ± 0.02 eV

reactant: CC(C)(C)CCN
product: C.C=C(C)C.C=N
reaction energy: 1.76 ± 0.02 eV

reactant: CC(C)(C)CCN
product: CC(C)(C)CC=N.[H][H]
reaction energy: 1.24 ± 0.02 eV

* * *

reactant: C#CCC(C)N
product: C=C=C.CC=N
reaction energy: 0.86 ± 0.02 eV

reactant: C#CCC(C)N
product: C=C=C.C=CN
reaction energy: 0.99 ± 0.02 eV

reactant: C#CCC(C)N
product: C#C/C=C/C.N
reaction energy: 0.62 ± 0.02 eV

reactant: C#CCC(C)N
product: C=C1CC(C)N1
reaction energy: -0.35 ± 0.02 eV

reactant: C#CCC(C)N
product: C.C#CCC=N
reaction energy: 0.77 ± 0.02 eV